Easiest reactions found, calculated (gas phase, no zero-point energy; products apart; closed-shell steps only)

From C=CCOC(N)C=C

| product | reaction energy (kcal/mol) | barrier (kcal/mol) |
|---|---|---|
| C=CC.C=CC(N)=O | -16.5 ± 0.6 | 45.1 ± 0.6 |
| C=CC=N.C=CCO | 12.4 ± 0.6 | 51.8 ± 0.6 |
| C=C1[C@H](C)CO[C@H]1N | -23.3 ± 0.6 | 59.7 ± 2.1 |
| C=C[C@H]1N[C@@H](C)CO1 | -14.6 ± 0.6 | 61.0 ± 0.6 |
| C=CCO[C@H]1N[C@@H]1C | 10.8 ± 0.6 | 81.3 ± 0.6 |

From C=C(C)C(=C)C(=C)CCO

| product | reaction energy (kcal/mol) | barrier (kcal/mol) |
|---|---|---|
| C=C(C)C(=C)C(=C)C.C=O | 18.7 ± 0.4 | 44.0 ± 0.4 |
| C=C(CCO)C1=C(C)CC1 | 3.3 ± 0.4 | 44.3 ± 0.4 |
| C=C1CCOCC(C)C1=C | -6.2 ± 0.4 | 60.7 ± 0.4 |

From C=CCOC/C=C/CCl

| product | reaction energy (kcal/mol) | barrier (kcal/mol) |
|---|---|---|
| C=CC.O=C/C=C/CCl | -0.8 ± 0.6 | 43.8 ± 0.6 |
| ClCC1C=COCCC1 | -23.5 ± 0.6 | 46.0 ± 0.6 |

From C=CCOC(S)C=C

| product | reaction energy (kcal/mol) | barrier (kcal/mol) |
|---|---|---|
| C=CC=S.C=CCO | 11.8 ± 0.6 | 39.2 ± 0.6 |
| C/C=C/S.C=CC=O | 0.8 ± 0.6 | 45.0 ± 0.6 |
| SC1CCCC=CO1 | -21.0 ± 0.6 | 47.3 ± 0.6 |
| SC1=CCCCCO1 | -21.8 ± 0.6 | 47.7 ± 0.6 |

From CCCCC(=O)F

| product | reaction energy (kcal/mol) | barrier (kcal/mol) |
|---|---|---|
| CCCC=C=O.F | 32.8 ± 0.5 | 62.0 ± 0.5 |
| C=C(O)F.C=CC | 48.2 ± 0.5 | 70.5 ± 0.5 |
| CC1CCC1=O.F | 29.6 ± 0.5 | 79.2 ± 0.5 |
| CCC/C=C(/O)F | 24.8 ± 0.5 | 79.8 ± 0.5 |
| CCC/C=C(\O)F | 24.5 ± 0.5 | 82.6 ± 0.5 |
| OC1(F)CCCC1 | 3.8 ± 0.5 | 83.3 ± 0.5 |
| C[C@H]1CC[C@]1(O)F | 20.6 ± 0.5 | 95.0 ± 0.5 |
| CCCCF.[C-]#[O+] | 20.8 ± 0.5 | 96.4 ± 0.5 |

From CC1=C(N)CC1=S

| product | reaction energy (kcal/mol) | barrier (kcal/mol) |
|---|---|---|
| C=C(N)C(C)=C=S | 8.8 ± 0.5 | 30.3 ± 0.5 |
| CC1=C(S)CC1=N | 8.1 ± 0.5 | 65.2 ± 0.5 |
| CC1=C(N)C=C1S | 46.6 ± 0.5 | 74.8 ± 0.5 |
| CC(=S)C(C)=C=N | 5.8 ± 0.5 | 86.8 ± 0.5 |

From C/C=C(\CO)CCOC

| product | reaction energy (kcal/mol) | barrier (kcal/mol) |
|---|---|---|
| C=CC(=C)CCOC.O | 8.2 ± 0.4 | 68.2 ± 0.4 |

From C=CCOC/C=C/C(C)=O

| product | reaction energy (kcal/mol) | barrier (kcal/mol) |
|---|---|---|
| C=CC=O.C=CCC(C)=O | 2.6 ± 0.4 | 45.6 ± 0.4 |
| C=CCOCC=C=C(C)O | 25.7 ± 0.4 | 69.8 ± 0.4 |

From C=N[C@]1(SCC)[C@H](N)[C@H]1CC

| product | reaction energy (kcal/mol) | barrier (kcal/mol) |
|---|---|---|
| CCS/C(=N/C)C(C=N)CC | -14.0 ± 0.8 | 35.6 ± 0.8 |

From CCO[C@](C)(F)[Si@H](C)[SiH3]

| product | reaction energy (kcal/mol) | barrier (kcal/mol) |
|---|---|---|
| CCO[C@@](C)([SiH3])[Si@@H](C)F | -40.7 ± 0.6 | 25.5 ± 0.6 |
| C=C(OCC)[SiH](C)[SiH3].F | 13.4 ± 0.6 | 44.7 ± 0.6 |
| C=C(F)[SiH](C)[SiH3].CCO | 22.0 ± 0.6 | 71.5 ± 0.6 |

From C=CC(OC/C=C\CCl)B(O)O

| product | reaction energy (kcal/mol) | barrier (kcal/mol) |
|---|---|---|
| C/C=C/B(O)O.O=C/C=C\CCl | 0.8 ± 0.8 | 41.8 ± 0.8 |
| C=C/C=C\OC(C=C)B(O)O.Cl | 11.7 ± 0.8 | 48.6 ± 0.8 |
| OB(O)[C@H]1OC[C@H]2[C@@H](CCl)C[C@@H]21 | 3.8 ± 0.8 | 82.5 ± 0.9 |

From C=CC(C)N(N)C#N

| product | reaction energy (kcal/mol) | barrier (kcal/mol) |
|---|---|---|
| C/C=C/CN=C=NN | 10.1 ± 0.6 | 37.4 ± 0.6 |
| C/C=C/C.N#CN=N | 24.1 ± 0.6 | 49.5 ± 0.6 |
| C=CC=C.N=C=NN | 26.4 ± 0.6 | 51.4 ± 0.6 |
| C=CC(C)N=N.[C-]#[NH+] | 30.8 ± 0.6 | 66.4 ± 0.6 |
| CC1CCNN1C#N | -13.4 ± 0.6 | 68.3 ± 0.6 |
| C=CC(C)N1NC1=N | 20.6 ± 0.6 | 95.3 ± 0.6 |